Computed activation energies (gas phase, electronic energies; relative to separate molecules; closed-shell steps only; machine-learned potential)

{"reactant": "C[C@H]1CN(N=C=O)[C@H](O)[C@H]1Br", "reactions_kcal_mol": [{"product": "C[C@@H](CNN=C=O)[C@H](Br)C=O", "barrier": 37.0, "error": 0.8}, {"product": "C[C@H]1C=N[C@H](O)[C@H]1Br.N#CO", "barrier": 45.1, "error": 0.8}, {"product": "C[C@H]1CN=C(O)[C@H]1Br.N#CO", "barrier": 53.2, "error": 0.8}, {"product": "C[C@@H](C/N=N/C=O)[C@H](Br)C=O", "barrier": 67.0, "error": 0.8}]}

{"reactant": "CC(Cl)/C=C\\O.CN1C=CC1=N", "reactions_kcal_mol": [{"product": "C/C(Cl)=C\\[C@H](O)[C@]1(N)C=CN1C", "barrier": 37.3, "error": 0.8, "type": "addition"}]}

{"reactant": "C=C(CC)N1CC1Cl", "reactions_kcal_mol": [{"product": "CCC1=NCC(Cl)C1", "barrier": 39.3, "error": 2.1, "type": "[1,3] shift of a group"}, {"product": "CCC1=NC(Cl)CC1", "barrier": 49.3, "error": 2.1, "type": "[1,3] shift of a group"}, {"product": "C=C(Cl)/N=C(\\C)CC", "barrier": 52.5, "error": 2.1}, {"product": "CC/C(C)=N/C=C\\Cl", "barrier": 52.9, "error": 2.1}, {"product": "C=C(CC)/N=C/CCl", "barrier": 55.3, "error": 2.1}, {"product": "C=C(CC)/N=C(/C)Cl", "barrier": 58.0, "error": 2.1}, {"product": "CC(Cl)N=C1CCC1", "barrier": 63.1, "error": 2.1}]}

{"reactant": "CC1=C(N)CC[SiH2]C1C", "reactions_kcal_mol": [{"product": "C=C(N)/C(C)=C\\C.C=[SiH2]", "barrier": 70.9, "error": 0.6, "type": "retro-[4+2] cycloaddition"}, {"product": "C.CC1=C[SiH2]CC=C1N", "barrier": 71.2, "error": 0.7, "type": "loss of methane"}, {"product": "C[C@H]1[SiH2]CCC(=N)[C@@H]1C", "barrier": 76.5, "error": 0.6}, {"product": "C[C@H]1[C@H](C)[C@]2(N)CC[Si@H]12", "barrier": 97.3, "error": 0.7}]}

{"reactant": "C=C(C)NC(C)CN", "reactions_kcal_mol": [{"product": "CC1CNC(C)(C)N1", "barrier": 57.8, "error": 0.6}, {"product": "C=CCN.CC(C)=N", "barrier": 57.9, "error": 0.6}, {"product": "C/C=C/N.CC(C)=N", "barrier": 60.1, "error": 0.6}, {"product": "CC(C)=NC(C)CN", "barrier": 64.7, "error": 0.6, "type": "[1,3] hydrogen shift"}, {"product": "C=C(C)N[C-](C)C[NH3+]", "barrier": 72.6, "error": 0.6, "type": "[1,3] hydrogen shift"}, {"product": "C=C(C)/N=C/C.CN", "barrier": 104.1, "error": 0.6, "type": "loss of methylamine"}, {"product": "C=C(C)NCC.C=N", "barrier": 108.8, "error": 0.6}]}

{"reactant": "N#C[C@]1(O)O[C@@H]1F", "reactions_kcal_mol": [{"product": "N#CC(=O)C(O)F", "barrier": 36.4, "error": 0.5}, {"product": "N#CC(O)(F)C=O", "barrier": 43.7, "error": 0.5}, {"product": "N#CC(O)C(=O)F", "barrier": 50.8, "error": 2.1}, {"product": "O=C1OC1F.[C-]#[NH+]", "barrier": 68.5, "error": 0.5}]}

{"reactant": "C[C@H]1C=C(N)[C@](C)(F)C(Cl)=N1", "reactions_kcal_mol": [{"product": "C[C@H]1CC(=N)[C@](C)(F)C(Cl)=N1", "barrier": 72.3, "error": 0.8, "type": "[1,3] hydrogen shift"}, {"product": "C[C@H]1[C@@H]2C(=N)[C@](C)(F)[C@H](Cl)N12", "barrier": 102.4, "error": 0.8}]}

{"reactant": "C=C(C)C1OCC1=O", "reactions_kcal_mol": [{"product": "CC1=COCC(=O)C1", "barrier": 44.7, "error": 0.3, "type": "[1,3] shift of a group"}, {"product": "C=C(C)C=O.C=C=O", "barrier": 56.2, "error": 2.0, "type": "retro-[2+2] cycloaddition"}, {"product": "CC(C)=COC=C=O", "barrier": 69.0, "error": 0.3}, {"product": "C=C(C)C1=C(O)CO1", "barrier": 73.6, "error": 0.3}, {"product": "C=C(C)C1OC=C1O", "barrier": 81.5, "error": 0.3}, {"product": "C=C(C)C=O.[C]1CO1", "barrier": 82.8, "error": 0.4}]}